[1,4] hydrogen shift, calculated reaction energy and barrier (electronic energies, gas phase; closed-shell steps only; ±2 kJ/mol)

reaction energy, barrier in kJ/mol
C=CN(C)NC | [CH2-]/[N+](=C\C)NC | 114 | 212
C=C(N)N(O)CN | C/C(N)=[N+](\[O-])CN | -17 | 102
NN(CCCl)/C(Cl)=C/Br | N=[N+](CCCl)[C-](Cl)CBr | 35 | 163
C=C(CO)N(C)N | C/C(CO)=[N+](/C)[NH-] | 43 | 163
NNC1=C(F)C1 | N=[NH+][C-]1CC1F | -17 | 280
C=C(OCC)SS | CCOC(C)=S=S | -10 | 115